Computed activation energies (electronic energies, gas phase; relative to separate molecules; closed-shell steps only; from a machine-learned potential)

Start: C#C[C@H]1C[C@@H]1F.C=C(S)CBr

| product | barrier (eV) | kind |
|---|---|---|
| C=C(C/C(S)=C/Br)[C@H]1C[C@@H]1F | 1.46 ± 0.03 | addition |
| C=C(C/C(S)=C\Br)[C@H]1C[C@@H]1F | 1.50 ± 0.03 | addition |
| C=C(CBr)SC(=C)[C@H]1C[C@@H]1F | 1.91 ± 0.09 | addition |

Start: C/C=C(\C=N)CC

| product | barrier (eV) | kind |
|---|---|---|
| C=C/C(=C\N)CC | 1.41 ± 0.02 | [1,5] hydrogen shift |
| CCC1=CNC1C | 2.27 ± 0.02 | ring closure (ring of 4) |

Start: CC/C(C)=N\C(=O)COCF

| product | barrier (eV) | kind |
|---|---|---|
| C[C@H]1N=C(COCF)O[C@H]1C | 2.66 ± 0.03 |  |
| C=C(CC)NC(=O)COCF | 2.87 ± 0.03 | [1,3] hydrogen shift |
| C/C=C(/C)N=C=O.COCF | 3.39 ± 0.03 |  |